Isomers by computed energy, kcal/mol (gas phase, electronic energies; best shapes found; from a machine-learned potential, ±0.6 kcal/mol)

CC(=O)C(C)/N=C\F  0.0
C/C=C(/C)O/N=C\F  47.3
C/C=C(/C)ON[C]F  81.2

CC/C=C(\C=O)C(C)F  0.0
C/C=C/C(=C\O)C(C)F  6.5
CC(F)/C(=C/O)C1CC1  18.0
C=C/C(=C\OC)C(C)F  19.5

C=COCC(N)=O  0.0
NC1(O)C=COC1  9.1
N=C1COCC1O  11.9
NC1=COCC1O  13.6
N[C@]12COC[C@H]1O2  23.3

CC/C=N/CC  0.0
C/C=C/NCC  3.9
[CH2-]/[NH+]=C\C(C)C  33.8

CC1CCOCC1=S  0.0
C=C(S)C(C)CC=O  3.3
CCCC1OCC1=S  20.1
C[C@H]1C=C[C@@]1(S)CO  21.3
CO[C@@H]1C[C@H](C)C1=S  21.7
C[C@H]1C[C@H]2OC[C@@]12S  27.6

O=C=N[C@@H]1C2=C[C@@H]21  0.0
N#COC=C1C=C1  2.7
N#CO[C@H]1C2=C[C@H]21  24.9